Calculated reaction energies (electronic energies, gas phase; products apart; machine-learned potential, ±0.02 eV)

**FC1=N[C@H]2C[C@@]2(F)S1**

| product | reaction energy (eV) | kind |
|---|---|---|
| C=C1SC(F)=NC1F | -0.60 |  |
| C=C(F)/C=N\C(F)=S | +0.16 |  |
| FC1=CC=NC(F)S1 | -0.40 |  |
| F[C@]12C=N[C@](F)(C1)S2 | +0.58 | [1,3] shift of a group |
| F.FC1=NC2C=C2S1 | +2.14 | loss of hydrogen fluoride |
| FC1=[NH+][C-]2CC2(F)S1 | +2.40 | [1,2] hydrogen shift |
| FC(=S)/N=C1/CC1F | +1.28 |  |

**CP/C=C\CCN**

| product | reaction energy (eV) | kind |
|---|---|---|
| C=CCPC.C=N | +0.94 |  |
| C=C/C=C\PC.N | +0.49 | loss of ammonia |
| C.NC/C=C/C=P | +0.77 | loss of methane |
| C/P=C\CCCN | 0.00 | [1,3] hydrogen shift |